Calculated reactions and barriers (electronic energies, gas phase; products apart; ±0.6 kcal/mol)

reactant: O=C(C1CN1[C:1]#[N:2])[OH:3]
product: O=C1C2CN2[C:1](=[NH:2])[O:3]1
bonds: broken O3–H4; formed C1–O3, N2–H4
reaction energy: -5.5 kcal/mol
barrier: 44.2 kcal/mol

reactant: N#CN1C[CH:1]1C(O)=[O:2]
product: N#CN1C[C:1]1=C(O)[OH:2]
bonds: broken C1–H3; formed O2–H3
reaction energy: 37.8 kcal/mol
barrier: 77.0 kcal/mol

reactant: N#CN1C[CH:1]1[C:2](=O)[OH:3]
product: N#CN1C[CH2:1]1.O=[C:2]=[O:3]
bonds: broken C1–C2, O3–H4; formed C1–H4
reaction energy: -7.0 kcal/mol
barrier: 79.8 kcal/mol

reactant: C[C@H]1C[C@](C)(O)[C@H:1]([OH:2])[S:3]1
product: C[C@@H](C[C@](C)(O)[CH:1]=[O:2])[SH:3]
bonds: broken C1–S3, O2–H4; formed S3–H4
reaction energy: 10.6 kcal/mol
barrier: 47.3 kcal/mol

reactant: C[C@@H]1S[C@@H](O)[C@@:2](C)([OH:3])[CH2:1]1
product: CC(SC(O)[C:2](C)=[O:3])[CH3:1]
bonds: broken C1–C2, O3–H4; formed C1–H4
reaction energy: 7.6 kcal/mol
barrier: 83.4 kcal/mol